Lowest calculated barriers found (gas phase, no zero-point energy; reactants and products apart; closed-shell steps only)

reaction, barrier, reaction energy (kcal/mol)
CCCOCC.NC#CCCCl -> CCCOCC/C(N)=C\CCCl | 70.7 ± 2.2 | -41.6 ± 0.8
C/N=N\C(=O)C1(Br)CO1 -> C=N/N=C(\O)C1(Br)CO1 | 32.8 ± 0.6 | -13.9 ± 0.6
C/N=N\C(=O)C1(Br)CO1 -> BrC1CO1.C=NN=C=O | 64.6 ± 0.6 | +2.4 ± 0.6
CC(=O)CC(=O)OC(=O)CC#N -> CC(=O)C=C=O.N#CCC(=O)O | 33.8 ± 0.8 | +18.5 ± 0.8
CC(=O)CC(=O)OC(=O)CC#N -> CC(=O)CC(=O)O.N#CC=C=O | 33.8 ± 0.8 | +22.3 ± 0.8
CC(=O)CC(=O)OC(=O)CC#N -> C/C(O)=C\C(=O)OC(=O)CC#N | 58.1 ± 0.8 | +4.4 ± 0.8
CC(=O)CC(=O)OC(=O)CC#N -> CC(=O)CC(=O)O/C(O)=C\C#N | 67.0 ± 0.8 | +9.6 ± 0.8
F[C@@H]1OC2=CCC[C@H]21 -> O=C=CCC/C=C/F | 39.5 ± 0.6 | -8.6 ± 0.6
CC1(S)C(=S)N1N -> C/C(S)=C(/[S-])N=[NH2+] | 2.6 ± 0.5 | -19.8 ± 0.5
CC1(S)C(=S)N1N -> C/C(S)=C(\[S-])N=[NH2+] | 7.5 ± 0.5 | -14.4 ± 2.1
CC1(S)C(=S)N1N -> C/C(S)=[N+](/N)[C-]=S | 31.2 ± 2.1 | +22.9 ± 0.5
CC1(S)C(=S)N1N -> C/C(=N\N)C(=S)S | 50.4 ± 0.5 | -31.5 ± 0.5
O=C(CCO)OC(=O)CC1CO1 -> O=C(O)CCO.O=C=CC1CO1 | 39.0 ± 0.5 | +24.9 ± 0.5
O=C(CCO)OC(=O)CC1CO1 -> O=C(/C=C\CO)OC(=O)CCO | 54.9 ± 0.5 | -11.0 ± 0.5
O=C(CCO)OC(=O)CC1CO1 -> O=C(/C=C/CO)OC(=O)CCO | 58.0 ± 0.5 | -12.2 ± 0.5
O=C(CCO)OC(=O)CC1CO1 -> C=CC(=O)OC(=O)CC1CO1.O | 58.7 ± 0.5 | +12.9 ± 0.5
O=C(CCO)OC(=O)CC1CO1 -> CC(=O)CC(=O)OC(=O)CCO | 61.3 ± 2.1 | -27.4 ± 0.5
O=C(CCO)OC(=O)CC1CO1 -> O=C(CC1CO1)O/C(O)=C/CO | 79.2 ± 0.5 | +18.1 ± 0.5
O=C(CCO)OC(=O)CC1CO1 -> C=C(OCO)OC(=O)CC1CO1 | 80.4 ± 0.5 | +22.8 ± 0.5
N#CCC(=O)OC(=O)Cc1ccc(Cl)cc1 -> N#CC=C=O.O=C(O)Cc1ccc(Cl)cc1 | 34.9 ± 1.1 | +23.2 ± 1.1
N#CCC(=O)OC(=O)Cc1ccc(Cl)cc1 -> N=C=CC(=O)OC(=O)Cc1ccc(Cl)cc1 | 84.8 ± 1.1 | +19.3 ± 1.1
CC(=O)NCC(=O)OC(C)=O -> CC(=O)NC=C=O.CC(=O)O | 41.3 ± 0.8 | +29.8 ± 0.8
CC(=O)NCC(=O)OC(C)=O -> CC(=O)OC(=O)C/N=C(\C)O | 48.1 ± 0.8 | +13.0 ± 0.8
CC(=O)NCC(=O)OC(C)=O -> CC(=O)OC(=O)C/N=C(/C)O | 55.9 ± 0.8 | +14.0 ± 0.8
CC(=O)NCC(=O)OC(C)=O -> C=C=O.CC(=O)OC(=O)CN | 76.3 ± 0.8 | +41.1 ± 0.8
CC(=O)NCC(=O)OC(C)=O -> C=NC(C)=O.CC(=O)O[C]O | 79.1 ± 0.8 | +80.6 ± 0.8
CC(=O)NCC(=O)OC(C)=O -> C.CC(=O)OC(=O)CN=C=O | 87.5 ± 0.8 | +17.3 ± 0.8
CC1=CC2CN=C1C2 -> C=NC1=C(C)C=CC1 | 18.2 ± 0.6 | -61.5 ± 0.6
CC1=CC2CN=C1C2 -> C=C1N2CC=CC12C | 37.1 ± 2.1 | -34.2 ± 0.6
CC1=CC2CN=C1C2 -> CC1=C2CC(C=N2)C1 | 49.5 ± 0.6 | -1.9 ± 0.6
CC1=CC2CN=C1C2 -> CC1=CC2C=[NH+][C-]1C2 | 56.8 ± 2.1 | +17.6 ± 2.1
O=C(CS)OC(=O)CCCl -> O=C(O)CS.O=C=CCCl | 38.6 ± 0.7 | +25.7 ± 0.7
O=C(CS)OC(=O)CCCl -> O=C(O)CCCl.O=C=CS | 40.0 ± 0.7 | +22.8 ± 0.7
O=C(CS)OC(=O)CCCl -> O=C(O)CSC(=O)CCCl | 40.5 ± 0.7 | -10.8 ± 0.7
O=C(CS)OC(=O)CCCl -> O=C1CSC(O)(CCCl)O1 | 42.1 ± 0.7 | -4.0 ± 0.7
O=C(CS)OC(=O)CCCl -> C=CC(=O)OC(=O)CS.Cl | 60.8 ± 0.7 | +17.6 ± 0.7
O=C(CS)OC(=O)CCCl -> O=C(CCCl)O/C(O)=C\S | 71.3 ± 0.7 | +14.3 ± 0.7
CC(=O)N1SS1.N=C=CC(N)=S -> CC1(N2SS2)OC(=N)C=C(N)S1 | 14.8 ± 0.8 | -20.5 ± 0.9
CC(=O)N1SS1.N=C=CC(N)=S -> CC(O)(SC(N)=C=C=N)N1SS1 | 26.7 ± 0.9 | +16.2 ± 0.9
CC(=O)N1SS1.N=C=CC(N)=S -> CC(O)(NC(=S)C=C=N)N1SS1 | 43.0 ± 0.9 | -8.2 ± 0.9
CC(C)=NO/C(F)=C(/F)Cl -> CC(C)=NC(F)(Cl)C(=O)F | 17.6 ± 2.1 | -57.5 ± 0.7
CC(C)=NO/C(F)=C(/F)Cl -> C=C(C)N1O[C@@]1(F)[C@@H](F)Cl | 57.5 ± 0.8 | +4.5 ± 0.7
CC(C)=NO/C(F)=C(/F)Cl -> C=C(C)NO/C(F)=C(/F)Cl | 66.9 ± 0.7 | +14.9 ± 0.7